Loss of methane, calculated (gas phase, electronic energies; products apart; closed-shell steps only)

barrier, reaction energy in kcal/mol
CC(=S)C1=NCC=CC1C | C.CC(=S)c1ccccn1 | 62.2 ± 0.7 | -12.9 ± 0.7
CP1CCC(C)(C)C1 | C.CC1(C)CC=PC1 | 78.5 ± 2.1 | +22.0 ± 0.6
CN/C=N/N([C@H](C)O)[C@@H](C)O | C.CN/C=N/N(C=O)C(C)O | 79.8 ± 0.8 | +0.4 ± 0.8
C/C(N)=N\C(C)(O)N1CC1 | C.C/C(N)=N\C(=O)N1CC1 | 81.7 ± 0.7 | -3.3 ± 0.7
CC[C@@H](C)[C@](C)(S)SC | C.CCC(C)C(=S)SC | 83.7 ± 2.1 | +4.2 ± 0.6
CC1(O)COC=NSC1 | C.O=C1COC=NSC1 | 89.6 ± 0.6 | +16.8 ± 0.6
C=C(O)C(C)(NNC=N)OC | C.C=C(O)/C(=N/NC=N)OC | 89.8 ± 0.8 | +7.4 ± 0.8
C=C[C@@](C)(O)[C@H](Cl)C(=O)Cl | C.C=CC(=O)C(Cl)C(=O)Cl | 91.6 ± 0.7 | +11.8 ± 0.7
C[C@@H]1C[C@@](C)(Cl)CCN1 | C.CC1(Cl)CC=NCC1 | 91.7 ± 2.1 | +17.3 ± 0.6
CC/C=C(\NC)N(C)COC | C.CC/C=C(\NC)N(C)C=O | 92.2 ± 2.1 | -18.0 ± 0.8
C=C[C@@H](C)[C@@H](S)C(C)(C)O | C.C=C[C@@H](C)[C@@H](S)C(C)=O | 92.8 ± 0.7 | +9.2 ± 0.7
CC1(C)CN=CC(C)(CBr)N1 | C.CC1(C)CN=CC(CBr)=N1 | 103.0 ± 0.8 | +11.3 ± 0.8
CCO[C@@H](OC)[C@H](C)CC | C.CCOC(=O)C(C)CC | 111.0 ± 0.4 | -20.8 ± 0.4